Calculated reactions, lowest barriers found (gas phase, no zero-point energy; relative to separate molecules; products apart, ions in contact; closed-shell steps only; machine-learned potential)

From C=CC(=C)OC.O=C(Cl)CC1CCC1

| product | barrier (kJ/mol) | reaction energy (kJ/mol) | kind |
|---|---|---|---|
| C=C(OC)C(C)O/C(Cl)=C\C1CCC1 | 159 ± 4 | 14 ± 4 | addition |

From Br.O=C(Cl)Cc1ccncc1

| product | barrier (kJ/mol) | reaction energy (kJ/mol) | kind |
|---|---|---|---|
| Cl.O=C(Br)Cc1ccncc1 | 110 ± 3 | -6 ± 3 |  |
| OC(Cl)(Br)Cc1ccncc1 | 126 ± 3 | -7 ± 3 | addition |
| O=C(Cl)CC1(Br)C=CN=CC1 | 190 ± 4 | 52 ± 3 | addition |
| O=C(Cl)C[C@@H]1C=CN=C[C@H]1Br | 235 ± 4 | 55 ± 3 | addition |
| Cc1ccncc1.O=C(Cl)Br | 292 ± 3 | 30 ± 3 |  |

From CBC.NCC(=O)Cl

| product | barrier (kJ/mol) | reaction energy (kJ/mol) | kind |
|---|---|---|---|
| CB(C)OC(Cl)CN | 37 ± 2 | -198 ± 2 | addition |
| CB(C)Cl.NCC=O | 52 ± 2 | -113 ± 2 |  |
| CBCl.CC(=O)CN | 132 ± 2 | -91 ± 2 |  |

From C=NCC(O)/C(C=O)=N\C

| product | barrier (kJ/mol) | reaction energy (kJ/mol) | kind |
|---|---|---|---|
| C=NC.CN=C(C=O)C=O | 208 ± 3 | 80 ± 3 |  |
| C=NC/C=C(/C=O)N=C.O | 223 ± 3 | 43 ± 3 | loss of water |
| CN[C@@]1(C=O)CN=C[C@H]1O | 335 ± 9 | -57 ± 3 |  |

From C=CC=C.O=C(Cl)CO

| product | barrier (kJ/mol) | reaction energy (kJ/mol) | kind |
|---|---|---|---|
| C=C=CCC(O)(Cl)CO | 184 ± 3 | 4 ± 3 | addition |
| C=CC(C)OCC(=O)Cl | 206 ± 3 | -52 ± 3 | addition |
| C=CC(=C)C(=O)CO.Cl | 210 ± 3 | -8 ± 3 |  |
| C=CCCOCC(=O)Cl | 241 ± 3 | -47 ± 3 | addition |
| C/C=C/COCC(=O)Cl | 283 ± 3 | -53 ± 3 | addition |

From CC/C(=C/N)C(Cl)SN

| product | barrier (kJ/mol) | reaction energy (kJ/mol) | kind |
|---|---|---|---|
| CC/C(C=[NH2+])=C/SN.[Cl-] | 65 ± 3 | 41 ± 3 | dissociation |

From C/C=C/C(N)(Br)C#N

| product | barrier (kJ/mol) | reaction energy (kJ/mol) | kind |
|---|---|---|---|
| Br.C/C=C/C(=N)C#N | 90 ± 2 | 43 ± 2 | loss of hydrogen bromide |
| C#CC.N=C=C(N)Br | 363 ± 2 | 283 ± 2 |  |

From CCC1/C(=C/S)ONCN1S

| product | barrier (kJ/mol) | reaction energy (kJ/mol) | kind |
|---|---|---|---|
| CC[C@@H]1C(=O)[C@H](S)NCN1S | 92 ± 9 | -194 ± 3 | [1,3] shift of a group |
| CC[C@@H]1C(=O)[C@@H](S)NCN1S | 93 ± 9 | -195 ± 3 | [1,3] shift of a group |
| C=NO/C(=C\S)C(CC)NS | 230 ± 3 | 9 ± 3 |  |
| CC[C@@H]1N(S)CN2O[C@@]12CS | 314 ± 4 | -35 ± 3 |  |

From O=C(Cl)C[SiH3].c1ccoc1

| product | barrier (kJ/mol) | reaction energy (kJ/mol) | kind |
|---|---|---|---|
| [SiH3]C[C@@]1(Cl)O[C@H]2C=C[C@@H]1O2 | 131 ± 3 | 58 ± 3 | [4+2] cycloaddition |
| O=C(Cl)C[SiH2]C1C=CCO1 | 150 ± 3 | -35 ± 3 | addition |
| [SiH3]/C=C(/Cl)OC1C=COC1 | 181 ± 3 | 83 ± 3 | addition |
| [SiH3]/C=C(/Cl)OC1CC=CO1 | 193 ± 3 | 61 ± 3 | addition |
| O=C(Cl)[C@@H]([SiH3])[C@H]1C=CCO1 | 221 ± 3 | -9 ± 3 | addition |

From C=C(C)OCC(C)(F)CC

| product | barrier (kJ/mol) | reaction energy (kJ/mol) | kind |
|---|---|---|---|
| C=C(CC)COC(=C)C.F | 251 ± 3 | 79 ± 3 | loss of hydrogen fluoride |
| C=C(C)O/C=C(/C)CC.F | 254 ± 3 | 67 ± 3 | loss of hydrogen fluoride |
| C=CC.CCC(C)(F)C=O | 355 ± 9 | 59 ± 3 | loss of propene |
| C[C@@H]1CCC[C@](C)(F)CO1 | 483 ± 3 | -47 ± 3 |  |
| C.C#COCC(C)(F)CC | 522 ± 3 | 208 ± 3 | loss of methane |

From C[Si](C)(Cl)Cc1ccc(F)cc1

| product | barrier (kJ/mol) | reaction energy (kJ/mol) | kind |
|---|---|---|---|
| C[Si@@]1(Cl)CC2=CCC(F)=C[C@@H]2C1 | 390 ± 4 | 89 ± 4 |  |

From C[C@@H]1C(=O)[Si@]2(C)CN[C@H]12

| product | barrier (kJ/mol) | reaction energy (kJ/mol) | kind |
|---|---|---|---|
| C=[NH+][C@@H]1[C@H](C)C([O-])=[Si]1C | 157 ± 3 | 139 ± 3 | ring opening |